Calculated reactions, lowest barriers found (gas phase, electronic energies; reactants and products apart; closed-shell steps only; from a machine-learned potential)

product, barrier, reaction energy (kcal/mol)

C#CCOCP.NC1=CC1O
N[C@H]1[C@H](O)[C@@H]1C=C=COCP	26.6 ± 0.8	-43.2 ± 0.8  (addition)
C=C(COCP)OC1C=C1N	47.8 ± 0.8	-33.9 ± 0.8  (addition)

* * *

CC(F)(C=O)CN
C/C(F)=C\O.C=N	47.2 ± 0.5	+36.0 ± 0.5
C[C@]1(F)CN[C@@H]1O	49.5 ± 0.5	+10.0 ± 0.5
C=C(C=O)CN.F	61.1 ± 0.5	+13.3 ± 0.5  (loss of hydrogen fluoride)
C/C(C=O)=C/N.F	65.0 ± 0.5	+0.9 ± 0.5  (loss of hydrogen fluoride)
CC(=C=O)CN.F	77.7 ± 0.5	+16.4 ± 0.5  (loss of hydrogen fluoride)

* * *

C=CC1(O)CCC(=C)O1
C=CC(=O)CCC(C)=O	39.5 ± 0.4	-10.0 ± 0.4
C=CC(=O)CCC(=C)O	43.3 ± 0.4	+1.2 ± 0.4
C=C=C(O)CCC(C)=O	63.6 ± 0.4	+16.8 ± 0.4

* * *

C[C@H]1C[C@H](N)C[C@@]1(C)CO
C.C[C@H]1C[C@H](N)C=C1CO	89.6 ± 2.1	+17.9 ± 0.7  (loss of methane)
CC(CC=N)C(C)(C)CO	96.9 ± 0.7	+11.9 ± 0.7

* * *

CC(=S)/C(C)=C\N
C/C(S)=C(\C)C=N	11.3 ± 0.5	+9.7 ± 0.5  ([1,5] hydrogen shift)
C.CC(=C=S)C=N	77.7 ± 0.5	+31.1 ± 0.5  (loss of methane)

* * *

N[C@H]1C2=C[C@H]21.O=CSC1CC1
O[C@H](N[C@H]1C2=C[C@H]21)SC1CC1	34.5 ± 0.8	-3.2 ± 0.8  (addition)
N[C@@H]1C2=C1[C@@H]2[C@H](O)SC1CC1	43.3 ± 0.8	+2.4 ± 0.8  (addition)